Loss of isocyanic acid, calculated barrier and reaction energy (gas phase, no zero-point energy; products apart; closed-shell steps only)

(barrier, reaction energy; kcal/mol)
NC(=O)CC(O)O | CC(O)O.N=C=O | 88.9 ± 0.5 | 18.6 ± 0.5
C=C=C(Br)OC(N)=O | C=CC(=O)Br.N=C=O | 37.4 ± 0.6 | -18.1 ± 0.6
C=C=C(Br)OC(N)=O | C=C=C(O)Br.N=C=O | 49.0 ± 0.6 | 18.0 ± 0.6
N#COCNCO | C=NCO.N=C=O | 11.5 ± 0.5 | -3.3 ± 0.5
N#Cc1ccc(C(O)(O)CC(N)=O)cc1 | CC(O)(O)c1ccc(C#N)cc1.N=C=O | 89.4 ± 1.1 | 19.4 ± 1.1
NC(=O)n1cccc1 | C1=CN=CC1.N=C=O | 69.0 ± 0.6 | 34.5 ± 0.6